Lowest calculated barriers found (gas phase, electronic energies; products apart; machine-learned potential)

**C=C(CF)CPC**
1. C=C(C)CF.C=P; ΔE +118 ± 2 kJ/mol, barrier 188 ± 2 kJ/mol
2. CP1CC1(C)CF; ΔE -20 ± 2 kJ/mol, barrier 229 ± 2 kJ/mol
3. CPCC1(F)CC1; ΔE +26 ± 2 kJ/mol, barrier 307 ± 9 kJ/mol
4. FCC1CCPC1; ΔE -71 ± 2 kJ/mol, barrier 399 ± 2 kJ/mol